Lowest calculated barriers found (gas phase, no zero-point energy; products apart; closed-shell steps only)

# C=CCCOCOCc1ccncc1

| product | barrier (kJ/mol) | reaction energy (kJ/mol) | kind |
|---|---|---|---|
| C=C1C=CN=CC1.C=CCCOC=O | 273 ± 4 | +78 ± 4 |  |
| C=CCCOC.O=Cc1ccncc1 | 319 ± 4 | +44 ± 4 |  |

# CCOCOCCl

| product | barrier (kJ/mol) | reaction energy (kJ/mol) | kind |
|---|---|---|---|
| C=O.CCOCCl | 202 ± 2 | +58 ± 2 | loss of formaldehyde |
| C=C.OCOCCl | 300 ± 2 | +72 ± 2 | loss of ethylene |
| CCC(Cl)OCO | 452 ± 9 | -61 ± 2 |  |

# CSCOCOCCF

| product | barrier (kJ/mol) | reaction energy (kJ/mol) | kind |
|---|---|---|---|
| C=COCOCSC.F | 283 ± 3 | +32 ± 3 | loss of hydrogen fluoride |
| CSC.O=COCCF | 299 ± 3 | -57 ± 3 |  |
| C=O.CSCOCCF | 307 ± 3 | +65 ± 3 | loss of formaldehyde |
| COCCF.CSC=O | 310 ± 3 | +3 ± 3 |  |
| C=CF.CSCOCO | 317 ± 3 | +45 ± 3 |  |

# OCOCOCc1cccs1

| product | barrier (kJ/mol) | reaction energy (kJ/mol) | kind |
|---|---|---|---|
| C=O.OCOCc1cccs1 | 212 ± 3 | +61 ± 3 | loss of formaldehyde |
| C=C1CC=CS1.O=COCO | 228 ± 3 | +23 ± 3 |  |
| OCOCO/C=C\C=C/C=S | 397 ± 3 | +129 ± 3 |  |
| OCOCc1ccsc1CO | 421 ± 3 | -36 ± 3 |  |

# N#CCOCOCOC(F)(F)F

| product | barrier (kJ/mol) | reaction energy (kJ/mol) | kind |
|---|---|---|---|
| N#CCOCOCF.O=C(F)F | 217 ± 4 | +47 ± 4 |  |
| C=C=N.O=COCOC(F)(F)F | 259 ± 4 | +58 ± 4 |  |
| FC(F)(F)OCOC1N[C]CO1 | 336 ± 4 | +112 ± 4 |  |
| C=O.N#CCOCOC(F)(F)F | 434 ± 4 | +71 ± 4 | loss of formaldehyde |

# N#CCOCOCCCl

| product | barrier (kJ/mol) | reaction energy (kJ/mol) | kind |
|---|---|---|---|
| C=C=N.O=COCCCl | 255 ± 3 | +41 ± 3 |  |
| C=COCOCC#N.Cl | 280 ± 3 | +65 ± 3 | loss of hydrogen chloride |
| C=CCl.N#CCOCO | 315 ± 3 | +62 ± 3 |  |
| ClCC/N=C1/COCO1 | 359 ± 3 | -39 ± 3 |  |

# C#CCCOCOCN

| product | barrier (kJ/mol) | reaction energy (kJ/mol) | kind |
|---|---|---|---|
| C#CCCOCO.C=N | 255 ± 3 | +85 ± 3 |  |
| C#CCCOC=O.CN | 272 ± 3 | -18 ± 3 | loss of methylamine |
| C#CCCOCN.C=O | 296 ± 3 | +75 ± 3 | loss of formaldehyde |

# C=CCOCOCC(N)=O

| product | barrier (kJ/mol) | reaction energy (kJ/mol) | kind |
|---|---|---|---|
| C=CC.NC(=O)COC=O | 184 ± 3 | -55 ± 3 | loss of propene |
| C=CCOCOCC(=N)O | 202 ± 3 | +45 ± 3 | [1,3] hydrogen shift |
| C=CCOCO/C=C(\N)O | 281 ± 3 | +106 ± 3 | [1,3] hydrogen shift |
| C=C(N)O.C=CCOC=O | 292 ± 3 | +41 ± 3 |  |
| NC(=O)CCC1COCO1 | 342 ± 3 | -95 ± 3 |  |
| C=CCOCO/C=C(\[NH3+])[O-] | 343 ± 3 | +179 ± 3 | [1,3] hydrogen shift |
| C=CCOCNC(=O)CO | 383 ± 3 | -5 ± 3 |  |